Calculated reaction path (electronic energies, gas phase; from a machine-learned potential, ±0.9 kcal/mol)

C=CC([O-])(C=C)c1ccc(N)cc1 → C=[C-]C(O)(C=C)c1ccc(N)cc1 ([1,3] hydrogen shift)

Reactant (Å):
C -1.6 -3.3 -0.5
C -1.4 -2.0 -0.8
C 0.1 -1.5 -0.8
C 0.3 -1.1 -2.3
C 0.7 0.1 -2.8
O 1.0 -2.4 -0.5
C 0.1 -0.2 0.1
C -0.7 0.8 -0.0
C -0.6 1.9 0.8
C 0.4 2.0 1.8
N 0.5 3.1 2.7
C 1.2 0.9 1.9
C 1.1 -0.2 1.1
H -0.8 -3.9 -0.2
H -2.7 -3.7 -0.4
H -2.2 -1.3 -1.0
H 0.3 -2.0 -2.9
H 1.0 0.1 -3.8
H 0.8 0.9 -2.2
H -1.5 0.8 -0.8
H -1.3 2.8 0.7
H 1.4 3.2 3.0
H 0.1 3.9 2.3
H 2.0 0.9 2.7
H 1.8 -1.1 1.1

Transition state (Å), 38 kcal/mol above it:
C -1.8 -3.2 -0.6
C -1.5 -1.9 -0.8
C -0.0 -1.4 -0.8
C 0.5 -1.1 -2.2
C 0.2 -0.0 -3.0
O 0.9 -2.5 -0.5
C 0.1 -0.2 0.1
C -0.7 0.8 0.1
C -0.5 1.9 1.0
C 0.6 2.0 1.8
N 0.8 3.1 2.7
C 1.4 0.9 1.8
C 1.2 -0.2 1.0
H -1.0 -3.9 -0.4
H -2.8 -3.5 -0.7
H -2.2 -1.2 -1.0
H 1.1 -2.3 -1.7
H 0.7 0.1 -4.0
H -0.4 0.8 -2.6
H -1.6 0.9 -0.5
H -1.2 2.8 0.9
H 1.7 3.2 2.9
H 0.4 3.9 2.3
H 2.3 0.9 2.5
H 1.9 -1.0 1.0

Product (Å), at 24 kcal/mol:
C -2.0 -3.0 -0.9
C -1.5 -1.8 -1.1
C -0.0 -1.5 -0.8
C 0.6 -1.1 -2.2
C 0.3 0.0 -2.8
O 0.7 -2.6 -0.3
C 0.1 -0.3 0.2
C -0.8 0.7 0.3
C -0.6 1.8 1.1
C 0.6 2.0 1.8
N 0.8 3.1 2.7
C 1.6 1.0 1.6
C 1.3 -0.1 0.8
H -1.4 -3.8 -0.5
H -3.0 -3.2 -1.2
H -2.1 -1.0 -1.5
H 1.2 -2.8 -1.1
H 0.7 0.3 -3.7
H -0.3 0.8 -2.3
H -1.8 0.6 -0.2
H -1.4 2.5 1.3
H 1.8 3.3 2.8
H 0.4 3.9 2.3
H 2.5 1.1 2.2
H 2.1 -0.9 0.7

Changing bonds at start, saddle and product (Å; atoms numbered as listed): C4–H17 1.09, 1.40, 2.09; O6–H17 2.58, 1.26, 0.97